Calculated reactions, lowest barriers found (gas phase, no zero-point energy; relative to separate molecules; from a machine-learned potential, ±0.7 kcal/mol)

**C#C/C(C)=C\F.CC(N)=O**
- C#CC(=C)[C@H](F)[C@](C)(N)O: ΔE = 2 kcal/mol; barrier 43 kcal/mol
- CC1=C=C[C@](C)(N)O[C@@H]1F: ΔE = 12 kcal/mol; barrier 44 kcal/mol
- C=C(OC(C)=N)/C(C)=C\F: ΔE = -15 kcal/mol; barrier 47 kcal/mol
- C=C(N)O/C=C/C(C)=C\F: ΔE = -5 kcal/mol; barrier 47 kcal/mol
- CC1=C=CO[C@](C)(N)[C@@H]1F: ΔE = 15 kcal/mol; barrier 48 kcal/mol
- C=C=C(C)C(F)NC(C)=O: ΔE = -23 kcal/mol; barrier 51 kcal/mol


**C=C(N)NCF.NC1(C=S)CC1**
- N/C(CSCC1(N)CC1)=N/CF: ΔE = -25 kcal/mol; barrier 24 kcal/mol